Computed reactions, easiest found (gas phase, electronic energies; relative to separate molecules; closed-shell steps only; ±0.8 kcal/mol)

Reactant: C=C(C)ONC.O=C1O/C1=C\S
Product: C=C(C)ON(C)C1(O)O/C1=C\S
Barrier: 76.1 kcal/mol
Reaction energy: -13.8 kcal/mol